Loss of hydrogen cyanide: 12 computed examples (electronic energies, gas phase; closed-shell steps only; machine-learned potential)

(barrier; kJ/mol)
- CCC(=S)N(C)C#N → C#N.C=NC(=S)CC: 360 ± 9
- CCC(=S)N(C)C#N → C#N.C/N=C1\SC1C: 313 ± 2
- C=NN(C#N)/C(C)=C/C → C#N.C/C=C(\C)N=C=N: 155 ± 3
- C=NCC#CCO → C#N.C=C=CCO: 178 ± 2
- N#CCC=C=CCl → C#N.C=CC#CCl: 324 ± 2
- COCC=C=CCCC#N → C#N.C=CC=C=CCOC: 430 ± 3
- N#CCC=C=CBr → C#N.C=CC#CBr: 324 ± 2
- C=NO[C@H](C=N)[C@@H](F)CO → C#N.N=C[C@@H](O)[C@@H](F)CO: 245 ± 3
- CC=C=CC#N → C#CC=C.C#N: 310 ± 2
- C=NNC(=C)C(C)ON → C#N.CC(=N)C(C)ON: 160 ± 3
- C=C(CC=N)N(C)C(C)=O → C#N.C=C(C)N(C)C(C)=O: 434 ± 3
- C=C=CCC#N → C#CC=C.C#N: 316 ± 2